Computed activation energies (gas phase, no zero-point energy; closed-shell steps only; ±0.03 eV)

Start: C[C@](F)(C#N)[C@H]1CCC1=O
* C=C.CC(F)(C#N)C=C=O, barrier 2.41 eV
* C=C=O.C=CC(C)(F)C#N, barrier 2.50 eV
* C/C(C#N)=C1\CCC1=O.F, barrier 2.70 eV
* C=C(C#N)C1CCC1=O.F, barrier 2.91 eV
* C=C(F)C#N.OC1=CCC1, barrier 3.05 eV
* C[C@](F)(C#N)[C@H]1CC=C1O, barrier 3.47 eV
* CC(F)(C#N)C1=C(O)CC1, barrier 3.56 eV
* CC(F)(C#N)C1(C=O)CC1, barrier 3.65 eV
* C[C@]1(F)C(=N)OC2=CC[C@@H]21, barrier 3.91 eV